Computed reactions, easiest found (electronic energies, gas phase; relative to separate molecules; ±0.8 kcal/mol)

From C#CN=C=C.OC#C/C=C\O
* C#C/N=C(/C)C(=C=O)/C=C\O, ΔE = -68 kcal/mol; Ea = 12 kcal/mol